Lowest calculated barriers found (gas phase, electronic energies; relative to separate molecules; ±0.4 kcal/mol)

reaction, barrier, reaction energy (kcal/mol)
CC(=O)CC1=CC1.CCO >> CCOC(C)(O)CC1=CC1  32.0  -11.8
CC(=O)CC1=CC1.CCO >> CCOC1(CC(C)=O)CC1  39.2  -43.2